Isomers by computed energy, kcal/mol (gas phase, no zero-point energy; best shapes found; ±0.8 kcal/mol)

CO[C@@]1(C)C[C@@H](C(C)=O)CN1  0.0
C/C(O)=C/CC1(C)NCCO1  2.0
C=C(O)[C@@H]1CN[C@](C)(OC)C1  6.3
C=NC(C)(C/C=C(/C)O)OC  19.4